Easiest reactions found, calculated (gas phase, electronic energies; reactants and products apart)

Start: CCC(=O)C#N.N/C(=C\F)SS
- CCC(=O)C(=N)N/C(=C\F)SS: barrier 227 ± 4 kJ/mol; energy change -73 ± 4 kJ/mol
- CCC([O-])=C=[NH+]C(F)C(=N)SS: barrier 232 ± 4 kJ/mol; energy change +76 ± 4 kJ/mol

---

Start: CCO/C(Cl)=C(\F)CC
- C=C.CCC(F)C(=O)Cl: barrier 168 ± 3 kJ/mol; energy change -4 ± 3 kJ/mol
- CCC(F)(CC)C(=O)Cl: barrier 290 ± 3 kJ/mol; energy change -131 ± 3 kJ/mol
- CC=C=C(Cl)OCC.F: barrier 321 ± 3 kJ/mol; energy change +102 ± 3 kJ/mol
- CCO/C(F)=C(\Cl)CC: barrier 340 ± 3 kJ/mol; energy change -16 ± 3 kJ/mol
- CC[C@H](F)[C@]1(Cl)CCO1: barrier 433 ± 3 kJ/mol; energy change -26 ± 3 kJ/mol

---

Start: O=C(O)[SiH]1CCCO1
- O[SiH]1CCCO1.[C-]#[O+]: barrier 107 ± 2 kJ/mol; energy change -83 ± 2 kJ/mol
- O=C1O[Si]12CCCO2.[H][H]: barrier 242 ± 2 kJ/mol; energy change +101 ± 2 kJ/mol
- OC(O)=[Si]1CCCO1: barrier 268 ± 2 kJ/mol; energy change +191 ± 2 kJ/mol
- O=C(O)CCC[O+]=[SiH-]: barrier 297 ± 2 kJ/mol; energy change +138 ± 2 kJ/mol
- C=CC[SiH](O)C(=O)O: barrier 320 ± 2 kJ/mol; energy change +9 ± 2 kJ/mol

---

Start: C=CP(C)N.Cl/C(Br)=C1/CP1
- CP(N)C1CC/C(=C(/Cl)Br)P1: barrier 147 ± 9 kJ/mol; energy change -228 ± 3 kJ/mol
- CC(P(C)N)P1C/C1=C(/Cl)Br: barrier 224 ± 3 kJ/mol; energy change -128 ± 3 kJ/mol
- CP(N)CCP1C/C1=C(/Cl)Br: barrier 234 ± 3 kJ/mol; energy change -126 ± 3 kJ/mol
- CP(N)CCC1P/C1=C(\Cl)Br: barrier 292 ± 3 kJ/mol; energy change -110 ± 3 kJ/mol

---

Start: C=CP(CC)CC
- C/C=P/CC.C=C: barrier 221 ± 2 kJ/mol; energy change +118 ± 2 kJ/mol
- C=C.C=CPCC: barrier 318 ± 2 kJ/mol; energy change +128 ± 2 kJ/mol

---

Start: CN(S)/C(CCF)=N/CF
- C=N/C(=C/CF)N(C)S.F: barrier 219 ± 3 kJ/mol; energy change +96 ± 3 kJ/mol

---

Start: O=CSCOCOCl
- O=C[S+](Cl)COC[O-]: barrier 204 ± 9 kJ/mol; energy change +169 ± 9 kJ/mol
- S=COCOCOCl: barrier 219 ± 2 kJ/mol; energy change +43 ± 2 kJ/mol
- C=S.O=COCOCl: barrier 243 ± 3 kJ/mol; energy change +66 ± 2 kJ/mol
- O=CSCOC(O)Cl: barrier 246 ± 2 kJ/mol; energy change -186 ± 2 kJ/mol
- COCOCl.O=C=S: barrier 293 ± 2 kJ/mol; energy change -47 ± 2 kJ/mol

---

Start: C#CCOC(C)(C)S
- C#CCO.CC(C)=S: barrier 168 ± 2 kJ/mol; energy change +56 ± 2 kJ/mol
- C=C=CS.CC(C)=O: barrier 181 ± 3 kJ/mol; energy change -5 ± 2 kJ/mol
- C#CCOC(=C)C.S: barrier 228 ± 2 kJ/mol; energy change +77 ± 2 kJ/mol
- C=C1COC(C)(C)S1: barrier 253 ± 2 kJ/mol; energy change -153 ± 2 kJ/mol
- C=C=COC(C)(C)S: barrier 295 ± 2 kJ/mol; energy change -8 ± 2 kJ/mol
- C.C#CCOC(C)=S: barrier 324 ± 2 kJ/mol; energy change +22 ± 2 kJ/mol

---

Start: C=CC(C)(O)NCC
- C=CC(C)=O.CCN: barrier 160 ± 2 kJ/mol; energy change +37 ± 2 kJ/mol
- C=C/C(C)=N/CC.O: barrier 201 ± 2 kJ/mol; energy change +36 ± 2 kJ/mol
- C=C=C(C)NCC.O: barrier 237 ± 2 kJ/mol; energy change +110 ± 2 kJ/mol
- C=C.CCNC(C)=O: barrier 301 ± 2 kJ/mol; energy change -13 ± 2 kJ/mol
- C=C.CC/N=C(/C)O: barrier 365 ± 3 kJ/mol; energy change +48 ± 2 kJ/mol

---

Start: CC1=CCN=C1S
- CC1=CCNC1=S: barrier 130 ± 2 kJ/mol; energy change -47 ± 2 kJ/mol
- CC1=C(S)N=CC1: barrier 135 ± 2 kJ/mol; energy change +21 ± 2 kJ/mol
- Cc1cc[nH]c1S: barrier 161 ± 2 kJ/mol; energy change -43 ± 2 kJ/mol
- C/C=C/CN=C=S: barrier 331 ± 2 kJ/mol; energy change +30 ± 2 kJ/mol

---

Start: CS[C@H]1C=C=CS[C@@H]1N=S
- CSC1C=NSC(C=S)=C1: barrier 50 ± 9 kJ/mol; energy change -255 ± 9 kJ/mol
- CSC1C2N=S3C(=CS2)C13: barrier 67 ± 9 kJ/mol; energy change +15 ± 9 kJ/mol

---

Start: NC1=CBCC1.OC1=CCOP1
- NC1=CB([C@H]2COP[C@@H]2O)CC1: barrier 77 ± 4 kJ/mol; energy change -128 ± 4 kJ/mol
- N[C@]1([C@H]2COPC2=O)CBCC1: barrier 98 ± 4 kJ/mol; energy change -70 ± 4 kJ/mol
- NC12CC[BH-](C1)OC1=[PH]=[O+]CC12: barrier 107 ± 4 kJ/mol; energy change -84 ± 4 kJ/mol
- N[C@]1([C@H]2COP=C2O)CBCC1: barrier 131 ± 4 kJ/mol; energy change -51 ± 4 kJ/mol
- N=C1CCB[C@H]1[C@]1(O)CCOP1: barrier 150 ± 4 kJ/mol; energy change -59 ± 4 kJ/mol
- N=C1CCB[C@H]1[C@@H]1COP[C@H]1O: barrier 167 ± 4 kJ/mol; energy change -31 ± 4 kJ/mol
- N[C@]1([C@@]2(O)C=COP2)CBCC1: barrier 193 ± 4 kJ/mol; energy change -39 ± 4 kJ/mol
- NC1=CC[BH-]2[OH+]C3POCC3C21: barrier 203 ± 4 kJ/mol; energy change -76 ± 4 kJ/mol